Calculated reactions, lowest barriers found (gas phase, no zero-point energy; products in contact)

# CC(=[OH+])C=O
1. CC(=O)C=[OH+]; ΔE = 5.5 ± 0.2 kcal/mol; barrier 8.1 ± 0.2 kcal/mol  ([1,4] hydrogen shift)
2. CC#[O+].[C-]#[O+].[H][H]; ΔE = 14.9 ± 0.2 kcal/mol; barrier 46.5 ± 0.2 kcal/mol

# CC(=[OH+])[N+](=O)[O-]
1. CC#[O+].O=NO; ΔE = -23.9 ± 0.4 kcal/mol; barrier 1.7 ± 0.4 kcal/mol
2. C=C(O)[N+](=O)O; ΔE = -2.1 ± 0.4 kcal/mol; barrier 33.5 ± 0.4 kcal/mol  ([1,4] hydrogen shift)

# Nc1ccc(CC(=[OH+])C(F)F)cc1
1. Nc1ccc(C[C@]2(F)[OH+][C@@H]2F)cc1; ΔE = 25.9 ± 0.9 kcal/mol; barrier 42.5 ± 2.2 kcal/mol